Calculated reaction energies (gas phase, no zero-point energy; products apart; closed-shell steps only; from a machine-learned potential, ±0.03 eV)

CCC(C)(COC)[NH:1][CH2:2][NH2:3] → CCC(C)(COC)[N:1]=[CH2:2].[NH3:3] (loss of ammonia): broken N1-H4, C2-N3; formed N3-H4; ΔE +0.48 eV

CC[C:1](COC)([CH3:2])[NH:3]CN → CC[C:1](COC)=[CH2:2].NC[NH2:3] (fragmentation): broken C1-N3, C2-H4; formed N3-H4; ΔE +0.76 eV

CO[CH2:3][C:2](C)(NCN)[CH2:1]C → C/[CH:1]=[C:2](\C)NCN.CO[CH3:3] (fragmentation): broken C1-H4, C2-C3; formed C3-H4; ΔE +0.87 eV

COC[C:2](C)([CH2:1]C)[NH:3]CN → COC/[C:2](C)=[N:3]/CN.C[CH3:1] (loss of ethane): broken C1-C2, N3-H4; formed C1-H4; ΔE +0.61 eV

CC[C:1](COC)([CH3:2])[NH:3]CN → CC/[C:1](COC)=[N:3]\CN.[CH4:2] (loss of methane): broken C1-C2, N3-H4; formed C2-H4; ΔE +0.66 eV

* * *

CC[C@H](N)C[C@@H](C)[C@@H:1]([CH3:2])[OH:3] → CC[C@H](N)C[C@@H](C)[CH:1]=[O:3].[CH4:2] (loss of methane): broken C1-C2, O3-H4; formed C2-H4; ΔE +0.41 eV

CC[C@H](N)C[C@@H:1](C)[C@H:2](O)[CH3:3] → CCC(N)C[CH2:1]C.O[CH:2]=[CH2:3] (fragmentation): broken C1-C2, C3-H4; formed C1-H4; ΔE +1.03 eV